Lowest calculated barriers found (gas phase, no zero-point energy; reactants and products apart; closed-shell steps only)

reaction, barrier, reaction energy (kJ/mol)
FC1=NOC[BH-]1[OH+]N1CCOC1 -> F/C=N/OCBON1CCOC1 | 162 ± 4 | -83 ± 4
CC/C=C\Cl.CSCC(C)O -> CCC[C@@H](Cl)O[C@@H](C)CSC | 256 ± 3 | -79 ± 3
CC/C=C\Cl.CSCC(C)O -> CC[C@@H](CCl)[C@@](C)(O)CSC | 395 ± 4 | -96 ± 3
C=NC(COC)N/C=C\C -> COC/C=N/CC(C)C=N | 136 ± 3 | -27 ± 3
C=NC(COC)N/C=C\C -> C/C=C\N=C\COC.C=N | 228 ± 3 | +74 ± 3
C=NC(COC)N/C=C\C -> COC/C=N\CC(C)C=N | 234 ± 9 | -16 ± 3
C=NC(COC)N/C=C\C -> C=N/C=C/OC.CCC=N | 246 ± 3 | +54 ± 3
C=NC(COC)N/C=C\C -> C/C=C\N/C=C/OC.C=N | 303 ± 3 | +95 ± 3
C=NC(COC)N/C=C\C -> CC[C@@H]1C=N[C@H](COC)N1 | 314 ± 3 | -87 ± 3
C=NC(COC)N/C=C\C -> C/C=C\N.C=N/C=C/OC | 325 ± 3 | +61 ± 3
C=CC(S)(CC)N(O)C(C)=N -> C=CC(S)(CC)N([O-])C(C)=[NH2+] | 46 ± 3 | +14 ± 3
C=CC(S)(CC)N(O)C(C)=N -> CCC1(S)C(C)[N+]1([O-])C(C)=N | 158 ± 3 | +100 ± 3
C=CC(S)(CC)N(O)C(C)=N -> CC/C(S)=C/CN/C(C)=N/O | 177 ± 3 | -35 ± 3
C=CC(S)(CC)N(O)C(C)=N -> C/C=C(\S)CC.CC(=N)N=O | 215 ± 3 | +104 ± 3
C=CC(S)(CC)N(O)C(C)=N -> C=CC([S-])(CC)[NH+](O)C(=C)N | 294 ± 3 | +96 ± 3
NC/C(O)=N/C(=S)C(O)CO -> NCC(=O)/N=C(\S)C(O)CO | 22 ± 3 | +8 ± 3
NC/C(O)=N/C(=S)C(O)CO -> CN.O=C=NC(=S)C(O)CO | 386 ± 3 | +61 ± 3
C/C=C(\Cl)OC(F)CN -> CCC(=O)Cl.N/C=C/F | 202 ± 3 | +14 ± 3
C/C=C(\Cl)OC(F)CN -> CCC(=O)Cl.N/C=C\F | 205 ± 3 | 0 ± 3
C/C=C(\Cl)OC(F)CN -> C[C@@H]1[NH2+]C[C@@H](F)O[C-]1Cl | 255 ± 3 | +220 ± 3
C/C=C(\Cl)OC(F)CN -> C/C=C(\Cl)O/C=C/N.F | 270 ± 3 | +81 ± 3
C/C=C(\Cl)OC(F)CN -> CC=C=O.NCC(F)Cl | 299 ± 3 | +53 ± 3
C/C=C(\Cl)OC(F)CN -> C/C=C(/O)Cl.N/C=C\F | 302 ± 3 | +82 ± 3
C/C=C(\Cl)OC(F)CN -> C/C=C(/O)Cl.N/C=C/F | 308 ± 3 | +97 ± 3
C/C=C(\Cl)OC(F)CN -> C/C=C(/F)Cl.NCC=O | 344 ± 3 | +68 ± 3
C/C=C(\Cl)OC(F)CN -> C/C=C(\Cl)OCF.C=N | 482 ± 3 | +127 ± 3
C=C(CCNC)CN[SiH3] -> C=C(C)CN[SiH3].C=NC | 223 ± 3 | +79 ± 3
C=C(CCNC)CN[SiH3] -> C=C1CN[SiH2]C1CNC.[H][H] | 302 ± 3 | +54 ± 3
C=C(CCNC)CN[SiH3] -> CNCCC1(C)CN1[SiH3] | 314 ± 3 | +41 ± 3
CCC(=C=O)C#CCl -> O=C1CCC1=C=CCl | 245 ± 9 | -24 ± 2
CCC(=C=O)C#CCl -> O=CC1(C#CCl)CC1 | 248 ± 9 | +20 ± 2
CCC(=C=O)C#CCl -> C=C.O=C=C=C=CCl | 259 ± 2 | +127 ± 2
CCC(=C=O)C#CCl -> C/C=C(/C#CCl)C=O | 289 ± 2 | -6 ± 2
CCC(=C=O)C#CCl -> C/C=C1\C(=O)\C1=C/Cl | 292 ± 2 | +53 ± 2
C/C(=C/N)CP.CNSC=C=S -> CNS[C@@H](C=S)[C@@](C)(C=N)CP | 148 ± 9 | -93 ± 4
NOCSC(F)OCO -> C=O.NOCSC(O)F | 209 ± 3 | +66 ± 3
NOCSC(F)OCO -> N.O=CSC(F)OCO | 276 ± 9 | -150 ± 3
C=CCC(C)(C)[SiH2]N -> C=C(C)[SiH2]N.C=CC | 232 ± 2 | +88 ± 2
C=CCC(C)(C)[SiH2]N -> CCCC(C)(C)[Si-]=[NH2+] | 242 ± 2 | +25 ± 2
C=CCC(C)(C)[SiH2]N -> CC1(C)CCC[SiH]1N | 253 ± 3 | -96 ± 2
C=CCC(C)(C)[SiH2]N -> CC1CC(C)(C)[SiH2]N1 | 266 ± 2 | -46 ± 2
C=CCC(C)(C)[SiH2]N -> CC1(C)CCCN[SiH2]1 | 280 ± 2 | -45 ± 2
C=CCC(C)(C)[SiH2]N -> C[C@@H]1CC(C)(C)[Si@H]1N | 283 ± 2 | -36 ± 2
C=CCC(C)(C)[SiH2]N -> C=CC.CC(C)=[SiH]N | 292 ± 2 | +176 ± 2
C=CCC(C)(C)[SiH2]N -> C=CCC(C)C.N=[SiH2] | 355 ± 2 | +208 ± 2
C=CCC(C)(C)[SiH2]N -> CC1([SiH2]N)CCCC1 | 436 ± 2 | -61 ± 2
C#CCOC(Br)OC -> C=C=CBr.COC=O | 127 ± 2 | -45 ± 2
C#CCOC(Br)OC -> C=C=C.COC(=O)Br | 189 ± 2 | -62 ± 2
C#CCOC(Br)OC -> C#CCOC=O.CBr | 239 ± 2 | -43 ± 2